Easiest reactions found, calculated (electronic energies, gas phase; products apart; closed-shell steps only)

reaction, reaction energy, barrier (kcal/mol)
C=C1[C@@H](C)[C@H]1[SiH2]CO -> C[C@H]1[C@H]2[Si@H](CO)[C@]12C | 1.7 ± 0.6 | 56.1 ± 0.6
C=C1[C@@H](C)[C@H]1[SiH2]CO -> C=CC(C)/C=[SiH]\CO | 7.0 ± 0.6 | 58.6 ± 0.6
C=C1[C@@H](C)[C@H]1[SiH2]CO -> C=C1[C@@H](C)[C@H]1[Si@@H](C)O | -53.0 ± 0.6 | 61.2 ± 0.6
C=C1[C@@H](C)[C@H]1[SiH2]CO -> C#CC(C)C[SiH2]CO | -2.8 ± 0.6 | 80.4 ± 2.1
C#CCC1CC(=O)OC1=O -> C=C=COC1=CCC(=O)O1 | 35.2 ± 0.4 | 60.0 ± 0.4
C#CCC1CC(=O)OC1=O -> C#CCC(=C=O)CC(=O)O | 25.9 ± 0.4 | 68.8 ± 0.4
C#CCC1CC(=O)OC1=O -> C#C/C=C/C(=O)OC(=C)O | 38.7 ± 0.4 | 82.6 ± 0.4
C#CCC1CC(=O)OC1=O -> C#CCC1C=C(O)OC1=O | 21.5 ± 0.4 | 82.6 ± 0.4
C#CCC1CC(=O)OC1=O -> C#CCC1=C(O)OC(=O)C1 | 21.1 ± 0.4 | 83.8 ± 0.4
C#CCC1CC(=O)OC1=O -> O=C1C[C@@H]2C=C=CO[C@H]2O1 | 46.1 ± 0.4 | 93.5 ± 0.4
C[C@@]1(C(=O)Cl)C[C@@H]2O[C@@H]2O1 -> C[C@]12C[C@H](OC1=O)[C@H](Cl)O2 | -20.5 ± 0.7 | 43.5 ± 0.7
C[C@@]1(C(=O)Cl)C[C@@H]2O[C@@H]2O1 -> C[C@]12C[C@H](Cl)[C@H](OC1=O)O2 | -26.1 ± 0.7 | 56.9 ± 0.7
C[C@@]1(C(=O)Cl)C[C@@H]2O[C@@H]2O1 -> C=C1C[C@@H]2O[C@@H]2O1.Cl.[C-]#[O+] | 28.1 ± 0.7 | 57.1 ± 0.7
C[C@@]1(C(=O)Cl)C[C@@H]2O[C@@H]2O1 -> C[C@@]1(C(=O)Cl)C[C@H](O)[C]O1 | 36.3 ± 0.7 | 58.7 ± 0.7
C[C@@]1(C(=O)Cl)C[C@@H]2O[C@@H]2O1 -> C[C@@]1(C(=O)Cl)C=C[C@H](O)O1 | -12.5 ± 0.7 | 64.0 ± 0.7
C[C@@]1(C(=O)Cl)C[C@@H]2O[C@@H]2O1 -> C[C@]12C[C@@H]3O[C@@]1(Cl)O[C@@H]3O2 | 8.5 ± 0.7 | 65.5 ± 0.7
C[C@@]1(C(=O)Cl)C[C@@H]2O[C@@H]2O1 -> CC1(C(=O)Cl)CCC(=O)O1 | -37.4 ± 0.7 | 67.2 ± 2.1
CC(O)/C(C[SiH3])=C(\Cl)CS -> C=C(Cl)/C(=C/[SiH3])C(C)O.S | 20.1 ± 0.7 | 53.1 ± 0.7
CC(O)/C(C[SiH3])=C(\Cl)CS -> C/C(=C(/Cl)CS)C(C)O[SiH3] | -22.9 ± 0.7 | 54.7 ± 0.7
CC(O)/C(C[SiH3])=C(\Cl)CS -> C[C@@H](O)[C@]1([C@H](Cl)CS)C[SiH2]1 | 10.5 ± 0.7 | 55.6 ± 0.7
CC(O)/C(C[SiH3])=C(\Cl)CS -> C[C@@H](O)[C@H](C[SiH3])[C@@]1(Cl)CS1 | -0.3 ± 0.7 | 59.6 ± 0.7
CC(O)/C(C[SiH3])=C(\Cl)CS -> C[C@@H](O)[C@@H](C[SiH3])[C@]1(Cl)CS1 | -0.2 ± 0.7 | 59.7 ± 2.1
CC(O)/C(C[SiH3])=C(\Cl)CS -> C=C(/C(Cl)=C\S)C(C)O.[SiH4] | 30.9 ± 0.7 | 65.2 ± 0.7
CC(O)/C(C[SiH3])=C(\Cl)CS -> C=C/C(C[SiH3])=C(\Cl)CS.O | 10.4 ± 0.7 | 68.8 ± 0.7
CC(O)/C(C[SiH3])=C(\Cl)CS -> C[C@@H]1O[C@]1(C[SiH3])[C@H](Cl)CS | 8.4 ± 0.7 | 70.4 ± 0.7
CC(O)/C(C[SiH3])=C(\Cl)CS -> C.O=C/C(C[SiH3])=C(\Cl)CS | 8.4 ± 0.7 | 87.8 ± 0.7